Easiest reactions found, calculated (electronic energies, gas phase; reactants and products apart; closed-shell steps only; machine-learned potential)

reactant: COC1=C=NC=CC1
product: C=C/C=N\C#COC
reaction energy: 3.9 ± 0.6 kcal/mol
barrier: 35.8 ± 0.6 kcal/mol

reactant: COC1=C=NC=CC1
product: CC1=NC=CCC1=O
reaction energy: -67.5 ± 0.6 kcal/mol
barrier: 39.7 ± 0.6 kcal/mol

reactant: COC1=C=NC=CC1
product: COc1cccnc1
reaction energy: -72.5 ± 0.6 kcal/mol
barrier: 40.9 ± 0.6 kcal/mol

reactant: COC1=C=NC=CC1
product: COC1=CCC=N[C]1
reaction energy: 7.8 ± 0.6 kcal/mol
barrier: 44.5 ± 0.6 kcal/mol

reactant: C=C/C(C)=C(/C)C(C)CCC
product: CCC[C@H](C)[C@@]1(C)CC=C1C
reaction energy: 7.0 ± 0.5 kcal/mol
barrier: 45.3 ± 0.4 kcal/mol

reactant: C=C/C(C)=C(/C)C(C)CCC
product: C/C=C(C)/C(C)=C\CCCC
reaction energy: 0.1 ± 0.4 kcal/mol
barrier: 68.8 ± 0.4 kcal/mol

reactant: C=C/C(C)=C(/C)C(C)CCC
product: C=C=C(C)/C(C)=C/C.CCC
reaction energy: 30.8 ± 0.5 kcal/mol
barrier: 79.7 ± 2.1 kcal/mol

reactant: C=C/C(C)=C(/C)C(C)CCC
product: CCCC1CC=C(C)C1(C)C
reaction energy: -18.3 ± 0.5 kcal/mol
barrier: 85.2 ± 0.5 kcal/mol

reactant: N#CC(=N)C(F)=S
product: F[C]S.N#CC#N
reaction energy: 58.4 ± 0.5 kcal/mol
barrier: 62.2 ± 0.5 kcal/mol

reactant: N#CC(=N)C(F)=S
product: N#CC1(F)SC1=N
reaction energy: 13.1 ± 0.5 kcal/mol
barrier: 72.1 ± 0.5 kcal/mol

reactant: N#CC(=N)C(F)=S
product: N#CC1=NC1(F)S
reaction energy: 27.9 ± 0.5 kcal/mol
barrier: 76.3 ± 0.5 kcal/mol

reactant: N#CC(=N)C(F)=S
product: N#CC(F)=S.[C-]#[NH+]
reaction energy: 27.6 ± 0.5 kcal/mol
barrier: 80.8 ± 0.5 kcal/mol

reactant: N#CC(=N)C(F)=S
product: N#C/N=C\C(F)=S
reaction energy: 7.0 ± 0.5 kcal/mol
barrier: 140.3 ± 0.5 kcal/mol

reactant: C=C=C(CCl)C(=C)O
product: C=C1CC(O)=C1CCl
reaction energy: -8.5 ± 0.6 kcal/mol
barrier: 34.5 ± 0.6 kcal/mol

reactant: C=C=C(CCl)C(=C)O
product: C#C/C(CCl)=C(\C)O
reaction energy: -3.3 ± 0.6 kcal/mol
barrier: 50.3 ± 0.6 kcal/mol

reactant: C=C=C(CCl)C(=C)O
product: C=C=O.CC#CCCl
reaction energy: 18.2 ± 0.6 kcal/mol
barrier: 50.9 ± 0.6 kcal/mol

reactant: C=C=C(CCl)C(=C)O
product: C#CC(=C)C(=C)O.Cl
reaction energy: 16.7 ± 0.6 kcal/mol
barrier: 52.8 ± 0.6 kcal/mol

reactant: C=C=C(CCl)C(=C)O
product: C#CO.CC#CCCl
reaction energy: 51.8 ± 0.6 kcal/mol
barrier: 84.8 ± 0.6 kcal/mol

reactant: N[SiH2]N(F)C(=C=O)CCl
product: N#CCCl.N[SiH2]F.[C-]#[O+]
reaction energy: -77.5 ± 0.6 kcal/mol
barrier: 2.4 ± 0.6 kcal/mol

reactant: N[SiH2]N(F)C(=C=O)CCl
product: C=C(C(=O)Cl)N(F)[SiH2]N
reaction energy: -12.3 ± 0.6 kcal/mol
barrier: 32.6 ± 0.6 kcal/mol

reactant: C=C(N)OCF.FC1NOC1=S
product: NC(CSC1=C(F)NO1)OCF
reaction energy: 1.1 ± 0.8 kcal/mol
barrier: 48.4 ± 0.8 kcal/mol

reactant: C/N=C1/CC1Br.[S-]C1=NC[O+]=C1
product: CN[C@]1(Sc2cocn2)C[C@@H]1Br
reaction energy: -70.0 ± 0.8 kcal/mol
barrier: 8.2 ± 0.8 kcal/mol

reactant: C/N=C1/CC1Br.[S-]C1=NC[O+]=C1
product: C/N=C1/C[C@H](Br)[C@H]2OCN=C2S1
reaction energy: -89.9 ± 0.9 kcal/mol
barrier: 16.9 ± 0.9 kcal/mol

reactant: C/N=C1/CC1Br.[S-]C1=NC[O+]=C1
product: C/N=C1/CSC2=NCO[C@H]2[C@@H]1Br
reaction energy: -84.3 ± 0.9 kcal/mol
barrier: 31.6 ± 0.9 kcal/mol

reactant: C=CC(F)(OC)[SiH2]O
product: C/C=C(/F)[SiH2]O.C=O
reaction energy: 12.2 ± 0.6 kcal/mol
barrier: 47.0 ± 0.6 kcal/mol

reactant: C=CC(F)(OC)[SiH2]O
product: C/C=C(\F)[SiH2]O.C=O
reaction energy: 10.4 ± 0.6 kcal/mol
barrier: 50.8 ± 0.6 kcal/mol

reactant: C=CC(F)(OC)[SiH2]O
product: C=C/C(OC)=[SiH]\O.F
reaction energy: 34.8 ± 0.6 kcal/mol
barrier: 63.9 ± 0.6 kcal/mol

reactant: C=CC(F)(OC)[SiH2]O
product: COC/C=C(\F)[SiH2]O
reaction energy: 3.5 ± 0.6 kcal/mol
barrier: 71.6 ± 0.6 kcal/mol

reactant: C=CC(F)(OC)[SiH2]O
product: COC1(F)CCO[SiH2]1
reaction energy: -4.8 ± 0.6 kcal/mol
barrier: 75.8 ± 0.6 kcal/mol

reactant: C=CC(F)(OC)[SiH2]O
product: C=C=C(F)[SiH2]O.CO
reaction energy: 33.0 ± 0.6 kcal/mol
barrier: 80.2 ± 0.6 kcal/mol

reactant: CN1[C@@H](F)[C@H]1O.O/C=C(\F)Cl
product: CN1[C@@H](F)[C@H]1O.O=CC(F)Cl
reaction energy: -8.3 ± 0.8 kcal/mol
barrier: 35.1 ± 0.8 kcal/mol

reactant: CN1[C@@H](F)[C@H]1O.O/C=C(\F)Cl
product: CN1[C@@H](F)[C@H]1O[C@](F)(Cl)CO
reaction energy: -26.0 ± 0.8 kcal/mol
barrier: 57.5 ± 0.8 kcal/mol

reactant: C=C(C)C(/C=C/C)(CC)OC
product: C/C=C/C(CC)=C(C)C.C=O
reaction energy: 5.6 ± 0.5 kcal/mol
barrier: 51.5 ± 0.4 kcal/mol

reactant: C=C(C)C(/C=C/C)(CC)OC
product: C=C(C)[C@]1(OC)CC[C@@H]1CC
reaction energy: 0.7 ± 0.4 kcal/mol
barrier: 74.9 ± 2.0 kcal/mol

reactant: CC(S)N(C)C1=CC1
product: CC([S-])[N+](C)=C1CC1
reaction energy: 6.3 ± 0.6 kcal/mol
barrier: 22.1 ± 0.6 kcal/mol

reactant: CC(S)N(C)C1=CC1
product: CC([S-])[NH+](C)C1=CC1
reaction energy: 30.4 ± 0.6 kcal/mol
barrier: 37.5 ± 0.6 kcal/mol

reactant: CC(S)N(C)C1=CC1
product: C=CN(C)C1=CC1.S
reaction energy: 18.1 ± 0.6 kcal/mol
barrier: 50.5 ± 0.6 kcal/mol

reactant: CC1([C@H]2N[C@H]2[SiH3])CC1
product: CC1(C(=N)C[SiH3])CC1
reaction energy: -21.6 ± 0.6 kcal/mol
barrier: 61.0 ± 2.1 kcal/mol

reactant: CC1([C@H]2N[C@H]2[SiH3])CC1
product: CC1(C/N=C\[SiH3])CC1
reaction energy: -4.5 ± 0.6 kcal/mol
barrier: 72.9 ± 0.6 kcal/mol

reactant: CC1([C@H]2N[C@H]2[SiH3])CC1
product: CC1([SiH3])CC[NH+]2[CH-]C21
reaction energy: 32.7 ± 0.6 kcal/mol
barrier: 78.9 ± 2.1 kcal/mol

reactant: CC1([C@H]2N[C@H]2[SiH3])CC1
product: CC1CC1.[SiH3]C1C=N1
reaction energy: 35.7 ± 0.6 kcal/mol
barrier: 105.9 ± 0.7 kcal/mol